Calculated reaction path (electronic energies, gas phase; machine-learned potential, ±0.7 kcal/mol)

CCCOC1(C)CO1 → CCCOC(C)C=O

Reactant (Å):
C -2.580 0.157 -1.599
C -1.123 0.435 -1.256
C -0.923 0.550 0.241
O 0.424 0.882 0.568
C 1.300 -0.162 0.794
C 2.707 0.322 0.643
C 0.966 -1.303 1.643
O 0.998 -1.409 0.197
H -2.719 0.084 -2.676
H -2.918 -0.780 -1.156
H -3.230 0.954 -1.233
H -0.795 1.366 -1.720
H -0.484 -0.363 -1.635
H -1.527 1.364 0.643
H -1.232 -0.372 0.736
H 2.859 0.665 -0.379
H 2.889 1.153 1.320
H 3.404 -0.484 0.857
H -0.023 -1.382 2.077
H 1.752 -1.845 2.155

Transition state (Å), 43.3 kcal/mol above it:
C -2.893 0.048 -0.778
C -1.419 0.421 -0.830
C -0.859 0.599 0.562
O 0.547 0.976 0.472
C 1.451 0.059 0.478
C 2.827 0.549 0.326
C 1.240 -1.430 0.479
O 2.216 -2.031 -0.166
H -3.289 -0.076 -1.783
H -3.041 -0.890 -0.243
H -3.479 0.819 -0.279
H -1.278 1.351 -1.382
H -0.851 -0.352 -1.347
H -1.320 1.437 1.077
H -0.950 -0.294 1.175
H 3.056 0.538 -0.742
H 2.936 1.556 0.720
H 3.496 -0.190 0.764
H 0.211 -1.633 0.113
H 1.147 -1.627 1.598

Product (Å), at -15.4 kcal/mol:
C -3.198 0.301 -0.218
C -1.795 0.608 -0.720
C -0.743 0.061 0.216
O 0.538 0.405 -0.283
C 1.582 -0.140 0.492
C 2.876 0.526 0.064
C 1.694 -1.631 0.239
O 2.137 -2.422 1.033
H -3.953 0.670 -0.908
H -3.347 -0.773 -0.103
H -3.378 0.766 0.752
H -1.650 1.685 -0.814
H -1.639 0.177 -1.709
H -0.868 0.479 1.223
H -0.843 -1.028 0.301
H 3.065 0.330 -0.990
H 2.794 1.601 0.205
H 3.708 0.144 0.651
H 1.367 -1.942 -0.773
H 1.401 0.016 1.561

Changing bonds at start, saddle and product (Å; atoms numbered as listed): C5–O8 1.41, 2.32, 2.41; C7–H20 1.08, 1.14, 2.13; C5–H20 2.21, 2.05, 1.10


C=C1NSNSC1CF → CC(=N)C(CF)SN=S

Reactant (Å):
C -0.499 -1.088 1.340
C 0.278 -0.626 0.351
N 1.135 -1.487 -0.365
S 1.396 -1.127 -2.012
N -0.097 -0.516 -2.486
S -0.468 0.999 -1.764
C 0.309 0.802 -0.098
C -0.400 1.743 0.848
F -0.299 3.032 0.349
H -1.125 -0.435 1.924
H -0.498 -2.139 1.598
H 0.879 -2.454 -0.227
H -0.848 -1.185 -2.370
H 1.348 1.121 -0.201
H 0.066 1.724 1.833
H -1.459 1.504 0.928

Transition state (Å), 39.7 kcal/mol above it:
C -0.866 -1.220 0.366
C 0.396 -0.577 0.334
N 1.484 -1.271 -0.049
S 1.207 -1.202 -2.106
N -0.342 -0.655 -2.131
S -0.410 1.005 -1.653
C 0.464 0.869 0.013
C -0.253 1.783 0.980
F -0.214 3.075 0.484
H -1.730 -0.674 0.725
H -0.864 -2.281 0.593
H 1.309 -2.264 0.099
H -0.913 -1.177 -0.951
H 1.500 1.171 -0.108
H 0.249 1.783 1.946
H -1.298 1.505 1.101

Product (Å), at 6.2 kcal/mol:
C -0.985 -1.464 0.185
C 0.260 -0.659 0.415
N 1.232 -0.985 1.167
S 1.068 -0.910 -2.785
N -0.177 0.079 -2.871
S -0.705 1.011 -1.643
C 0.380 0.719 -0.225
C 0.063 1.766 0.834
F 0.243 3.036 0.321
H -1.872 -0.884 0.439
H -0.967 -2.367 0.790
H 1.068 -1.894 1.593
H -1.072 -1.741 -0.866
H 1.409 0.850 -0.564
H 0.746 1.625 1.669
H -0.969 1.688 1.184

Bond lengths, start to saddle to product (Å; atoms in order): N3–S4 1.71, 2.08, 3.96; N5–H13 1.01, 1.41, 2.85; C1–H13 3.73, 1.32, 1.09


C=C/C(OCC)=C(\CN)SC → C/C=C(OCC)\C(=C\N)SC ([1,5] hydrogen shift)

Reactant (Å):
C 2.789 -0.193 0.828
C 2.092 0.289 -0.206
C 0.630 0.301 -0.337
O 0.123 1.484 -0.832
C 0.087 2.531 0.143
C -0.439 3.769 -0.536
C -0.238 -0.707 -0.118
C 0.180 -2.112 0.203
N -0.262 -3.029 -0.852
S -1.940 -0.342 -0.408
C -2.764 -1.669 0.492
H 2.297 -0.619 1.691
H 3.869 -0.154 0.835
H 2.617 0.772 -1.023
H 1.091 2.692 0.545
H -0.568 2.220 0.961
H -0.516 4.586 0.180
H 0.227 4.074 -1.342
H -1.425 3.577 -0.955
H -0.279 -2.434 1.140
H 1.260 -2.121 0.355
H 0.116 -3.952 -0.682
H 0.104 -2.718 -1.742
H -2.493 -2.638 0.080
H -2.545 -1.622 1.556
H -3.827 -1.492 0.346

Transition state (Å), 31.8 kcal/mol above it:
C 2.662 -0.900 0.369
C 2.068 0.306 -0.052
C 0.686 0.428 -0.164
O 0.187 1.633 -0.600
C -0.001 2.573 0.453
C -0.560 3.836 -0.153
C -0.162 -0.690 -0.189
C 0.340 -2.008 0.105
N -0.311 -3.121 -0.488
S -1.702 -0.485 -1.021
C -2.810 -1.434 0.045
H 2.438 -1.283 1.358
H 3.699 -1.058 0.090
H 2.652 1.073 -0.544
H 0.957 2.760 0.946
H -0.689 2.153 1.193
H -0.696 4.594 0.617
H 0.120 4.225 -0.909
H -1.520 3.636 -0.623
H 0.578 -2.209 1.146
H 1.686 -1.774 -0.156
H 0.216 -3.972 -0.369
H -0.513 -2.967 -1.465
H -2.538 -2.485 0.062
H -2.801 -1.023 1.050
H -3.803 -1.314 -0.383

Product (Å), at -10.5 kcal/mol:
C 3.109 -0.965 -0.774
C 2.326 0.265 -0.447
C 0.994 0.351 -0.338
O 0.434 1.606 -0.199
C -0.299 1.787 1.008
C -1.013 3.111 0.914
C 0.049 -0.775 -0.433
C 0.132 -1.840 0.390
N -0.716 -2.922 0.376
S -1.171 -0.752 -1.714
C -2.674 -0.340 -0.791
H 3.710 -1.291 0.077
H 3.801 -0.767 -1.593
H 2.873 1.192 -0.324
H 0.396 1.771 1.854
H -1.006 0.964 1.145
H -1.588 3.298 1.820
H -0.296 3.920 0.785
H -1.689 3.116 0.062
H 0.882 -1.846 1.172
H 2.460 -1.788 -1.063
H -0.352 -3.774 0.763
H -1.223 -3.041 -0.490
H -2.808 -1.019 0.049
H -2.642 0.689 -0.444
H -3.504 -0.457 -1.484

Changing bonds at start, saddle and product (Å; atoms numbered as listed): C8–H21 1.09, 1.39, 2.74; C1–H21 2.51, 1.41, 1.09